Easiest reactions found, calculated (gas phase, no zero-point energy; products apart, ions in contact; closed-shell steps only)

From C=C(N)C(C)(OO)OCl
* C[C@@]1(OCl)OO[C@@]1(C)N, activation energy 182 ± 3 kJ/mol, reaction energy -6 ± 3 kJ/mol
* C=C(N)C(Cl)(OC)OO, activation energy 183 ± 3 kJ/mol, reaction energy -118 ± 3 kJ/mol

From C=C(/N=N/C)NC
* CNC1=NN(C)C1, activation energy 174 ± 2 kJ/mol, reaction energy +36 ± 2 kJ/mol  (ring closure (ring of 4))
* C/N=C1\CN1NC, activation energy 186 ± 2 kJ/mol, reaction energy +135 ± 2 kJ/mol
* C=[NH+]C(=C)[N-]NC, activation energy 228 ± 9 kJ/mol, reaction energy +174 ± 9 kJ/mol  ([1,5] hydrogen shift)
* C=N/N=C(\C)NC, activation energy 253 ± 9 kJ/mol, reaction energy -52 ± 2 kJ/mol  ([1,5] hydrogen shift)
* C/N=C(C)\N=N\C, activation energy 281 ± 2 kJ/mol, reaction energy -3 ± 2 kJ/mol  ([1,3] hydrogen shift)
* C=NNC(=C)NC, activation energy 315 ± 2 kJ/mol, reaction energy +8 ± 2 kJ/mol  ([1,3] hydrogen shift)
* C=C([NH-])N=[N+](C)C, activation energy 339 ± 2 kJ/mol, reaction energy +169 ± 9 kJ/mol  ([1,4] shift of a group)

From CC(=O)C1CC1=C=S
* CC1=[O+]C([S-])=C2CC12, activation energy 137 ± 2 kJ/mol, reaction energy +120 ± 2 kJ/mol  (ring closure (ring of 5))
* C/C(O)=C1/CC1=C=S, activation energy 282 ± 2 kJ/mol, reaction energy +74 ± 2 kJ/mol  ([1,3] hydrogen shift)
* C=C(O)C1CC1=C=S, activation energy 290 ± 2 kJ/mol, reaction energy +49 ± 2 kJ/mol  ([1,3] hydrogen shift)

From NC[NH2+]CCl
* [NH3+]CNCCl, activation energy 101 ± 1 kJ/mol, reaction energy -19 ± 2 kJ/mol  ([1,3] hydrogen shift)
* C=[NH+]CN.Cl, activation energy 215 ± 2 kJ/mol, reaction energy +26 ± 1 kJ/mol  (loss of hydrogen chloride)
* CCl.NC=[NH2+], activation energy 310 ± 2 kJ/mol, reaction energy -77 ± 2 kJ/mol  (loss of chloromethane)

From CC/C(C)=C/SCS
* C=S.CCC(C)C=S, activation energy 153 ± 2 kJ/mol, reaction energy +112 ± 2 kJ/mol
* C=S.CC/C(C)=C/S, activation energy 179 ± 2 kJ/mol, reaction energy +108 ± 2 kJ/mol
* CCC1(C)CSCS1, activation energy 214 ± 2 kJ/mol, reaction energy -74 ± 2 kJ/mol

From C[C@@]1(Br)C(C=N)=CC[C@@H]1S
* Br.C=C1C(C=N)=CCC1S, activation energy 150 ± 3 kJ/mol, reaction energy +80 ± 3 kJ/mol  (loss of hydrogen bromide)
* CC1(Br)C=CC=C1C=N.S, activation energy 308 ± 3 kJ/mol, reaction energy +74 ± 3 kJ/mol  (loss of hydrogen sulfide)
* CC(Br)/C(C=N)=C\CC=S, activation energy 322 ± 3 kJ/mol, reaction energy +84 ± 3 kJ/mol
* C.N=CC1=C(Br)C(S)C=C1, activation energy 340 ± 3 kJ/mol, reaction energy +93 ± 3 kJ/mol  (loss of methane)
* C#N.C[C@@]1(Br)C=CC[C@@H]1S, activation energy 443 ± 3 kJ/mol, reaction energy +48 ± 3 kJ/mol  (loss of hydrogen cyanide)

From C[C@@H](O)[C@@]1(S)CCO1
* CC(O)C(=S)CCO, activation energy 153 ± 2 kJ/mol, reaction energy -39 ± 2 kJ/mol
* CCO.S=C1CCO1, activation energy 329 ± 2 kJ/mol, reaction energy +58 ± 2 kJ/mol  (loss of ethanol)

From O=C1CCNCC1=S
* [O-]C1=C(S)C[NH+]=CC1, activation energy 192 ± 2 kJ/mol, reaction energy +125 ± 2 kJ/mol  ([1,5] hydrogen shift)
* O=C1CCN2CC12S, activation energy 193 ± 2 kJ/mol, reaction energy +39 ± 2 kJ/mol
* C=NCC(=S)C(=C)O, activation energy 207 ± 2 kJ/mol, reaction energy +70 ± 2 kJ/mol
* [O-]C1=CC[NH2+]CC1=S, activation energy 232 ± 2 kJ/mol, reaction energy +168 ± 2 kJ/mol  (hydrogen shift)
* C=CNCC(=S)C=O, activation energy 278 ± 2 kJ/mol, reaction energy +65 ± 2 kJ/mol
* OC12CCN1CC2=S, activation energy 326 ± 2 kJ/mol, reaction energy +142 ± 2 kJ/mol
* OC1=CCNCC1=S, activation energy 335 ± 2 kJ/mol, reaction energy -17 ± 2 kJ/mol